Loss of ethane, calculated (electronic energies, gas phase; products apart; closed-shell steps only; ±0.03 eV)

barrier, reaction energy in eV
CCC/C=C(\S)C(C)=O → C=CC(=S)C(C)=O.CC: 2.90, 1.10
CCOCOC(C)(C)[SiH3] → CC.CC1(C)OCO[SiH2]1: 3.21, -1.29
CCC[SiH2]NC(=O)CC → CC.CCC[SiH2]N=C=O: 3.77, 0.35
C=CSCC(O)CC → C=CSCC=O.CC: 4.01, 0.69
CCOCOC(C)(C)[SiH3] → CC.CC(C)([SiH3])OC=O: 4.05, -0.49
CCC(N)=C=C=S → CC.N=C=C=C=S: 4.06, 0.99
CC/C(O)=C(\OC)C(N)OC → CC.COC(=C=O)C(N)OC: 4.14, 1.26
CCC(C)(C)N(C)CO → C=C(C)N(C)CO.CC: 4.65, 0.68
CCC(F)(NC)C(=N)CCl → C/N=C(\F)C(=N)CCl.CC: 4.77, 0.69
CCC(=N)[C@H](C)[C@](C)(N)F → CC.C[C@H]1C(=N)N[C@]1(C)F: 4.77, 0.97